Isomers by computed energy, eV (gas phase, no zero-point energy; best shapes found; machine-learned potential)

C=C(C=N)[C@@H]1C[C@@H](O)CS1 < C=C(C=N)C(C)SCC=O < C=C(C=N)C(CC=O)SC < C/C(=C/[NH-])[C@@H]1C[C@@H](O)C=[S+]1 < C/C(=C\[NH-])[C@@H]1C[C@@H](O)C=[S+]1
0.00, 0.48 ± 0.03, 0.55 ± 0.03, 1.73 ± 0.03, 1.83 ± 0.09

N#CCCC=C=S < S=C=NC1=CCC1 < S=C1N=C2CCC12
0.00, 0.18 ± 0.02, 2.13 ± 0.02

C=CO/C(C#N)=N\C=O < O=C=NC1=C=NCCO1 < O=C/N=C1/OCC2N=C12
0.00, 1.06 ± 0.03, 1.59 ± 0.03

C[C@@H](CN)C[Si@H](N)O < CC(CO)CN[SiH2]N < C[C@@H](CN)[C@@H](O)[SiH2]N
0.00, 1.41 ± 0.02, 2.12 ± 0.02

O=C=NCCCl < C/C=N\C(=O)Cl < O=C/N=C/CCl < O=C(Cl)N1CC1 < N#COCCCl
0.00, 0.33 ± 0.02, 0.79 ± 0.02, 1.01 ± 0.02, 1.18 ± 0.02

CC#C[Si](C)=O < C/[Si-]=C(/C)C#[O+] < CC#C/[O+]=[Si-]\C < CC1=C2O[Si]12C
0.00, 1.06 ± 0.02, 1.68 ± 0.02, 1.95 ± 0.02

C=C1CCNC1(F)P < C=NC1(F)PC1(C)C < C=NC(F)(P)C(=C)C < C=C(C)C1(F)PN1C
0.00, 0.45 ± 0.02, 0.61 ± 0.02, 0.74 ± 0.02

C/C(S)=C(N)\C=C(/C)F < CC(=S)C(C)(F)/C=C/N < CC(=S)/C(N)=C\C(C)F < CC1=C[C@](N)(F)[C@@]1(C)S < C[C@@]1(F)C=C(N)[C@@]1(C)S
0.00, 0.05 ± 0.03, 0.06 ± 0.03, 0.14 ± 0.03, 0.15 ± 0.03

CC(C)/C=C\[SiH2]N < C=CC(C)C[SiH2]N < C[C@@H]1C[C@H]1C[SiH2]N < CC(C)CC1N[SiH2]1
0.00, 0.10 ± 0.02, 0.28 ± 0.02, 1.26 ± 0.02

C=CSC(C)CCF < C=CSCC(C)CF < C=CSCCCCF
0.00, 0.03 ± 0.02, 0.08 ± 0.02